[1,3] shift of a group, calculated (gas phase, electronic energies; closed-shell steps only; machine-learned potential)

(reaction energy, barrier; kcal/mol)
C=C(CF)SC#CC(C)(C)S>>C=C(CF)C(=C=S)C(C)(C)S  -14.3 ± 0.8  51.5 ± 2.1
COC1=C(Cl)NCC1>>COC1(C(=N)Cl)CC1  6.0 ± 0.6  65.6 ± 2.1
NC#CC(O)=C=O>>NC(O)=C=C=C=O  -1.8 ± 0.5  75.9 ± 0.6
CNC#CN=C=C(C)C>>CC(C)=C=NC(C)=C=N  -24.5 ± 0.6  69.0 ± 2.1
C=C=C=C(C)OCO>>C=C=C(CO)C(C)=O  -24.7 ± 0.3  61.5 ± 0.4
CC1(CF)CCOC=N1>>CC1(CF)CCN1C=O  5.3 ± 0.6  84.6 ± 2.1
C=CC(OC(=O)CBr)B(O)O>>O=C(CBr)O/C=C\CB(O)O  -3.9 ± 0.8  49.9 ± 0.8